Easiest reactions found, calculated (gas phase, no zero-point energy; relative to separate molecules; products apart, ions in contact; closed-shell steps only; machine-learned potential)

Start: CSC1CCC(=O)PN1C
  CS.C[N+]1=CCCC([O-])=P1   barrier 35.4 ± 0.7 kcal/mol   reaction energy +23.4 ± 0.7 kcal/mol  (loss of methanethiol)
  CS[C@H]1CC[C@@H]2OP2N1C   barrier 53.7 ± 2.1 kcal/mol   reaction energy -3.2 ± 0.7 kcal/mol
  CSC1CCC(O)=PN1C   barrier 56.3 ± 0.8 kcal/mol   reaction energy +4.3 ± 0.7 kcal/mol  ([1,3] hydrogen shift)
  CSC1CC=C(O)PN1C   barrier 74.1 ± 0.7 kcal/mol   reaction energy +10.5 ± 0.7 kcal/mol  ([1,3] hydrogen shift)
  CS[C@H]1C[C@H](C=O)PN1C   barrier 76.2 ± 0.7 kcal/mol   reaction energy +0.4 ± 0.7 kcal/mol
  CCC(SC)N(C)P=C=O   barrier 83.4 ± 0.7 kcal/mol   reaction energy +13.8 ± 0.7 kcal/mol

* * *

Start: C/[O+]=C(\O)COC(F)(F)F
  COC(O)(F)C[O+]=C(F)F   barrier 40.7 ± 0.7 kcal/mol   reaction energy +34.2 ± 0.7 kcal/mol  ([1,4] shift of a group)
  C=[O+]C(O)COC(F)(F)F   barrier 74.1 ± 0.7 kcal/mol   reaction energy +24.2 ± 0.7 kcal/mol  ([1,3] hydrogen shift)
  C[OH+]/C(O)=C/OC(F)(F)F   barrier 85.7 ± 0.7 kcal/mol   reaction energy +42.1 ± 0.7 kcal/mol  ([1,3] hydrogen shift)
  COC(F)(F)F.C[O+]=C=O   barrier 94.3 ± 0.7 kcal/mol   reaction energy +32.0 ± 0.7 kcal/mol

* * *

Start: CC[Si@](O)(OC)[C@H](O)CS
  CC[Si](O)(/C=C/S)OC.O   barrier 70.7 ± 0.7 kcal/mol   reaction energy +8.0 ± 0.7 kcal/mol  (loss of water)
  CC[Si](=O)OC.OCCS   barrier 70.7 ± 0.7 kcal/mol   reaction energy +35.9 ± 0.7 kcal/mol
  C=O.CC[Si@@H](O)[C@H](O)CS   barrier 85.4 ± 0.7 kcal/mol   reaction energy +55.4 ± 0.7 kcal/mol  (loss of formaldehyde)
  CC[Si](O)(C=O)OC.CS   barrier 95.3 ± 0.7 kcal/mol   reaction energy +21.6 ± 0.7 kcal/mol  (loss of methanethiol)

* * *

Start: C=C(N)OCS.CC1(O)CNC1
  CC(N)(CC1(O)CNC1)OCS   barrier 66.5 ± 0.8 kcal/mol   reaction energy -19.6 ± 0.8 kcal/mol  (addition)
  CC1(O)CN(CC(N)OCS)C1   barrier 92.6 ± 0.9 kcal/mol   reaction energy -20.1 ± 0.8 kcal/mol  (addition)